Loss of acetaldehyde: 12 computed examples (gas phase, electronic energies; products apart; closed-shell steps only)

(barrier, reaction energy; eV)
CCO[C@](CC)(N=N)[C@H](F)Cl>>CC/C(=N/N)C(F)Cl.CC=O  1.94 ± 0.03  -0.03 ± 0.03
CC(=C=NCBr)CC(C)O>>C=C(C)/C=N/CBr.CC=O  2.08 ± 0.03  0.06 ± 0.03
C=CO[C@H](C)[C@H](C)N>>C=CC(C)N.CC=O  2.12 ± 0.02  0.41 ± 0.02
CO[C@H](N)O[C@@H](C)O>>CC=O.COC(N)O  2.14 ± 0.02  0.60 ± 0.02
CC(=C=NCBr)CC(C)O>>C=C(C)/C=N\CBr.CC=O  2.22 ± 0.03  0.49 ± 0.03
CCCO[SiH2]C(C)=O>>CC=O.CCC[O+]=[SiH-]  2.23 ± 0.03  1.72 ± 0.03
C/C(N)=C\CC(C)O>>C=CC(C)N.CC=O  2.30 ± 0.02  0.96 ± 0.02
C=C(Cl)OC(C)Br>>C=C(Cl)Br.CC=O  2.80 ± 0.02  0.62 ± 0.02
CC(=O)O/C=C/C#N>>CC=O.N#CC=C=O  3.04 ± 0.02  1.32 ± 0.02
C=C(/C(=N\C)OC)C(C)O>>C=C/C(=N\C)OC.CC=O  3.80 ± 0.03  0.60 ± 0.03
CC(C)[C@H](C)C[C@@H](C)O>>CC(C)C(C)C.CC=O  3.85 ± 0.02  0.51 ± 0.02
CC(C)OC=S>>CC=O.CC=S  3.92 ± 0.02  0.89 ± 0.02